Computed reactions, easiest found (gas phase, no zero-point energy; products apart, ions in contact; closed-shell steps only; machine-learned potential)

N#CC(Cl)C[SiH3]
1. C=CC#N.[SiH3]Cl; Ea = 194 ± 2 kJ/mol   reaction energy -42 ± 2 kJ/mol
2. Cl.N#C/C=C/[SiH3]; Ea = 247 ± 2 kJ/mol   reaction energy 52 ± 2 kJ/mol  (loss of hydrogen chloride)
3. Cl.N#C/C=C\[SiH3]; Ea = 251 ± 2 kJ/mol   reaction energy 55 ± 2 kJ/mol  (loss of hydrogen chloride)
4. N#CC([SiH3])CCl; Ea = 281 ± 2 kJ/mol   reaction energy -14 ± 2 kJ/mol
5. ClC1C=N[SiH2]C1; Ea = 312 ± 2 kJ/mol   reaction energy -76 ± 2 kJ/mol
6. [SiH3]/N=C1\CC1Cl; Ea = 313 ± 2 kJ/mol   reaction energy 112 ± 2 kJ/mol
7. C=[SiH2].N=C=CCl; Ea = 345 ± 2 kJ/mol   reaction energy 291 ± 2 kJ/mol

* * *

FC1=NCC2=C1CC2
1. FC1=C2CCC2C=N1; Ea = 141 ± 2 kJ/mol   reaction energy 9 ± 2 kJ/mol  ([1,5] hydrogen shift)
2. FC1=C2CCC2=CN1; Ea = 170 ± 2 kJ/mol   reaction energy -13 ± 2 kJ/mol  ([1,5] hydrogen shift)

* * *

COS(=O)(=O)[O-]
1. C=O.O=S([O-])O; Ea = 325 ± 3 kJ/mol   reaction energy 95 ± 2 kJ/mol  (loss of formaldehyde)
2. C=O.O=[SH](=O)[O-]; Ea = 353 ± 2 kJ/mol   reaction energy 70 ± 2 kJ/mol  (loss of formaldehyde)

* * *

CCOCOC1(C)CC1
1. C=C.CC1(OCO)CC1; Ea = 300 ± 2 kJ/mol   reaction energy 75 ± 2 kJ/mol  (loss of ethylene)
2. C=CC(C)OCOCC; Ea = 311 ± 2 kJ/mol   reaction energy -17 ± 2 kJ/mol
3. C=O.CCOC1(C)CC1; Ea = 324 ± 2 kJ/mol   reaction energy 67 ± 2 kJ/mol  (loss of formaldehyde)
4. C=C1CC1.CCOCO; Ea = 337 ± 2 kJ/mol   reaction energy 116 ± 2 kJ/mol
5. CC1=CC1.CCOCO; Ea = 356 ± 2 kJ/mol   reaction energy 164 ± 2 kJ/mol
6. CC.CC1(OC=O)CC1; Ea = 389 ± 8 kJ/mol   reaction energy -46 ± 2 kJ/mol  (loss of ethane)
7. CC1CC1.CCOC=O; Ea = 404 ± 9 kJ/mol   reaction energy -42 ± 2 kJ/mol
8. C/C=C(/C)OCOCC; Ea = 429 ± 2 kJ/mol   reaction energy -31 ± 2 kJ/mol

* * *

N/C([BH2-]C1C(=[NH2+])C1(O)O)=N/O
1. N[C]C([BH2-]/C([NH3+])=N\O)C(=O)O; Ea = 34 ± 3 kJ/mol   reaction energy -65 ± 3 kJ/mol
2. N/C([BH2-]C(C=[NH2+])C(=O)O)=N/O; Ea = 51 ± 3 kJ/mol   reaction energy -241 ± 3 kJ/mol

* * *

N#CC(CCCl)C(F)F
1. C=CC(C#N)C(F)F.Cl; Ea = 273 ± 3 kJ/mol   reaction energy 82 ± 3 kJ/mol  (loss of hydrogen chloride)
2. F.N#C/C(=C\F)CCCl; Ea = 286 ± 3 kJ/mol   reaction energy 78 ± 3 kJ/mol  (loss of hydrogen fluoride)
3. F.N#C/C(=C/F)CCCl; Ea = 291 ± 3 kJ/mol   reaction energy 75 ± 3 kJ/mol  (loss of hydrogen fluoride)
4. C=CCl.N=C=CC(F)F; Ea = 308 ± 3 kJ/mol   reaction energy 212 ± 3 kJ/mol
5. N=C=C(CCCl)C(F)F; Ea = 374 ± 3 kJ/mol   reaction energy 97 ± 3 kJ/mol
6. FC(F)C1CCN=C1Cl; Ea = 384 ± 3 kJ/mol   reaction energy 3 ± 3 kJ/mol

* * *

COCCOS(=O)(=O)[O-]
1. C=COC.O=S(=O)([O-])O; Ea = 210 ± 3 kJ/mol   reaction energy 22 ± 3 kJ/mol
2. C[O-].O=S1(=O)OCCO1; Ea = 225 ± 3 kJ/mol   reaction energy 219 ± 3 kJ/mol  (loss of methoxide)
3. COS(=O)(=O)OCC[O-]; Ea = 290 ± 3 kJ/mol   reaction energy 189 ± 3 kJ/mol  ([1,6] shift of a group)
4. COCC=O.O=S([O-])O; Ea = 323 ± 3 kJ/mol   reaction energy 97 ± 3 kJ/mol

* * *

CCC#C[C@@]1(C)C=C[C@@H]1C
1. C/C=C/C=C(\C)C#CCC; Ea = 130 ± 2 kJ/mol   reaction energy -66 ± 2 kJ/mol  (ring opening)
2. C/C=C\C=C(\C)C#CCC; Ea = 158 ± 2 kJ/mol   reaction energy -68 ± 2 kJ/mol  (ring opening)
3. CC/C=C1\[C@H]2C=C(C)[C@@]12C; Ea = 301 ± 9 kJ/mol   reaction energy 51 ± 2 kJ/mol